Lowest calculated barriers found (gas phase, electronic energies; products in contact; closed-shell steps only; machine-learned potential)

reactant: COC(C)([O-])CCc1ccccc1
product: COC(C)(O)C[CH-]c1ccccc1
barrier: 20 ± 1 kcal/mol
reaction energy: 14 ± 1 kcal/mol

reactant: COC(C)([O-])CCc1ccccc1
product: [CH2-]C(O)(CCc1ccccc1)OC
barrier: 46 ± 1 kcal/mol
reaction energy: 34 ± 1 kcal/mol

reactant: COC(C)([O-])CCc1ccccc1
product: COC(C)(O)[CH-]Cc1ccccc1
barrier: 47 ± 1 kcal/mol
reaction energy: 34 ± 1 kcal/mol

reactant: COC(C)([O-])CCc1ccccc1
product: [CH2-]CC(C)(OC)Oc1ccccc1
barrier: 65 ± 1 kcal/mol
reaction energy: 55 ± 1 kcal/mol

reactant: COC(C)([O-])CCc1ccccc1
product: [CH2-]C(C)(OC)OCc1ccccc1
barrier: 85 ± 1 kcal/mol
reaction energy: 48 ± 1 kcal/mol

reactant: CO[C@@](C)([O-])C[C@H]1CO1
product: CO[C@]1(C)C[C@H](C[O-])O1
barrier: 21 ± 1 kcal/mol
reaction energy: 4 ± 1 kcal/mol

reactant: CO[C@@](C)([O-])C[C@H]1CO1
product: CO[C@]1(C)C[C@H]([O-])CO1
barrier: 23 ± 1 kcal/mol
reaction energy: -12 ± 1 kcal/mol

reactant: CO[C@@](C)([O-])C[C@H]1CO1
product: C=CC[O-].COC(C)=O
barrier: 29 ± 1 kcal/mol
reaction energy: -7 ± 1 kcal/mol

reactant: CO[C@@](C)([O-])C[C@H]1CO1
product: CO[C@@](C)(O)[CH-][C@H]1CO1
barrier: 47 ± 1 kcal/mol
reaction energy: 32 ± 1 kcal/mol

reactant: CO[C@@](C)([O-])C[C@H]1CO1
product: [CH2-][C@](O)(C[C@H]1CO1)OC
barrier: 47 ± 1 kcal/mol
reaction energy: 36 ± 1 kcal/mol

reactant: COC([O-])(CCF)CC1CC1
product: C=C.COC(=O)CC1CC1.[F-]
barrier: 32 ± 1 kcal/mol
reaction energy: -7 ± 1 kcal/mol

reactant: COC([O-])(CCF)CC1CC1
product: [CH2-][C@@H]1CO[C@@](CCF)(OC)C1
barrier: 47 ± 1 kcal/mol
reaction energy: 29 ± 1 kcal/mol

reactant: COC([O-])(CCF)CC1CC1
product: COC(O)([CH-]C1CC1)CCF
barrier: 48 ± 1 kcal/mol
reaction energy: 33 ± 1 kcal/mol

reactant: COC([O-])(CCF)CC1CC1
product: C=CC[CH2-].COC(=O)CCF
barrier: 50 ± 1 kcal/mol
reaction energy: 36 ± 1 kcal/mol

reactant: COC([O-])(CCF)CC1CC1
product: COC1(CCF)C[CH-]CCO1
barrier: 62 ± 1 kcal/mol
reaction energy: 32 ± 2 kcal/mol

reactant: COC([O-])(COC(F)(F)F)CC1CCC1
product: COC(O)([CH-]OC(F)(F)F)CC1CCC1
barrier: 46 ± 1 kcal/mol
reaction energy: 31 ± 1 kcal/mol

reactant: COC([O-])(COC(F)(F)F)CC1CCC1
product: [CH2-]C[C@@H]1CO[C@@](COC(F)(F)F)(OC)C1
barrier: 54 ± 1 kcal/mol
reaction energy: 42 ± 1 kcal/mol

reactant: COC([O-])(COC(F)(F)F)CC1CCC1
product: COC1(COC(F)(F)F)C[CH-]CCCO1
barrier: 77 ± 1 kcal/mol
reaction energy: 39 ± 2 kcal/mol

reactant: COC([O-])(COC(F)(F)F)CC1CCC1
product: C=C(C[CH2-])CC(O)(COC(F)(F)F)OC
barrier: 85 ± 1 kcal/mol
reaction energy: 45 ± 1 kcal/mol

reactant: COC(C)([O-])CO
product: [CH2-]C(O)(CO)OC
barrier: 50 ± 1 kcal/mol
reaction energy: 40 ± 1 kcal/mol

reactant: COC(C)([O-])CO
product: COC(C)(O)[CH-]O
barrier: 55 ± 1 kcal/mol
reaction energy: 44 ± 1 kcal/mol

reactant: COC(C)([O-])CO
product: COC1(C)CO1.[OH-]
barrier: 76 ± 1 kcal/mol
reaction energy: 44 ± 1 kcal/mol

reactant: COC([O-])(CCN)CCCl
product: C=C.COC(=O)CCN.[Cl-]
barrier: 24 ± 1 kcal/mol
reaction energy: -17 ± 1 kcal/mol

reactant: COC([O-])(CCN)CCCl
product: C=CC(O)(CCN)OC.[Cl-]
barrier: 41 ± 1 kcal/mol
reaction energy: -10 ± 1 kcal/mol

reactant: COC([O-])(CCN)CCCl
product: COC(O)([CH-]CN)CCCl
barrier: 51 ± 1 kcal/mol
reaction energy: 37 ± 1 kcal/mol

reactant: COC([O-])(CBr)CCc1ccccc1
product: COC(O)(CBr)C[CH-]c1ccccc1
barrier: 22 ± 1 kcal/mol
reaction energy: 20 ± 1 kcal/mol

reactant: COC(C)([O-])CCl
product: COC1(C)CO1.[Cl-]
barrier: 11 ± 1 kcal/mol
reaction energy: -5 ± 1 kcal/mol

reactant: COC(C)([O-])CCl
product: COCC(C)=O.[Cl-]
barrier: 11 ± 1 kcal/mol
reaction energy: -25 ± 1 kcal/mol

reactant: COC(C)([O-])CCl
product: CCC(=O)OC.[Cl-]
barrier: 28 ± 1 kcal/mol
reaction energy: -44 ± 1 kcal/mol

reactant: COC(C)([O-])CCl
product: COC(C)(O)[CH-]Cl
barrier: 44 ± 1 kcal/mol
reaction energy: 28 ± 1 kcal/mol

reactant: COC(C)([O-])CCl
product: [CH2-]C(O)(CCl)OC
barrier: 48 ± 1 kcal/mol
reaction energy: 34 ± 1 kcal/mol

reactant: COC(C)([O-])C[Si](C)(C)C
product: [CH2-][Si](C)(C)CC(C)(O)OC
barrier: 20 ± 1 kcal/mol
reaction energy: 20 ± 1 kcal/mol

reactant: COC(C)([O-])C[Si](C)(C)C
product: COC(C)=O.[CH2-][Si](C)(C)C
barrier: 25 ± 1 kcal/mol
reaction energy: 23 ± 1 kcal/mol

reactant: COC(C)([O-])C[Si](C)(C)C
product: COC(C)(O)[CH-][Si](C)(C)C
barrier: 41 ± 1 kcal/mol
reaction energy: 22 ± 1 kcal/mol

reactant: COC(C)([O-])C[Si](C)(C)C
product: [CH2-]C(O)(C[Si](C)(C)C)OC
barrier: 51 ± 1 kcal/mol
reaction energy: 39 ± 1 kcal/mol

reactant: COC([O-])(CC#N)CC(C)=O
product: C=C([O-])CC(O)(CC#N)OC
barrier: 15 ± 1 kcal/mol
reaction energy: 0 ± 1 kcal/mol

reactant: COC([O-])(CC#N)CC(C)=O
product: C=C(C)[O-].COC(=O)CC#N
barrier: 16 ± 1 kcal/mol
reaction energy: 5 ± 1 kcal/mol

reactant: COC([O-])(CC#N)CC(C)=O
product: COC(O)([CH-]C#N)CC(C)=O
barrier: 36 ± 1 kcal/mol
reaction energy: 15 ± 1 kcal/mol

reactant: COC([O-])(CC#N)CC(C)=O
product: COC(O)(/C=C(/C)[O-])CC#N
barrier: 36 ± 1 kcal/mol
reaction energy: -4 ± 1 kcal/mol

reactant: COC([O-])(CC#N)CC(C)=O
product: COC(O)(/C=C(\C)[O-])CC#N
barrier: 42 ± 1 kcal/mol
reaction energy: 12 ± 1 kcal/mol

reactant: COC([O-])(CC#N)CC(C)=O
product: C=C(CC#N)OC.CC(=O)[O-]
barrier: 42 ± 1 kcal/mol
reaction energy: 6 ± 1 kcal/mol

reactant: COC([O-])(Cc1ccncc1)CS(C)(=O)=O
product: COC(Cc1ccncc1)(CS(=O)[O-])OC
barrier: 66 ± 1 kcal/mol
reaction energy: 2 ± 1 kcal/mol

reactant: CCCC(C)([O-])OC
product: [CH2-]C(O)(CCC)OC
barrier: 46 ± 1 kcal/mol
reaction energy: 33 ± 1 kcal/mol

reactant: CCCC(C)([O-])OC
product: CC[CH-]C(C)(O)OC
barrier: 47 ± 1 kcal/mol
reaction energy: 33 ± 1 kcal/mol

reactant: CCCC(C)([O-])OC
product: C=C.[CH2-]C(C)(O)OC
barrier: 65 ± 1 kcal/mol
reaction energy: 57 ± 1 kcal/mol